Lowest calculated barriers found (gas phase, no zero-point energy; products apart; closed-shell steps only)

**COC1(C)C=CNO1**
  CO.Cc1ccno1   ΔE = -0.51 ± 0.02 eV; activation energy 1.97 ± 0.03 eV
  C=O.CC1=CCNO1   ΔE = 0.73 ± 0.03 eV; activation energy 2.23 ± 0.03 eV
  C=C1C=CNO1.CO   ΔE = 0.83 ± 0.02 eV; activation energy 2.57 ± 0.02 eV
  C.COc1ccno1   ΔE = -0.32 ± 0.02 eV; activation energy 3.00 ± 0.03 eV

**C=C1OC1CON**
  NOCC1CC1=O   ΔE = -0.35 ± 0.02 eV; activation energy 1.30 ± 0.09 eV
  C=C([O-])/C=C/O[NH3+]   ΔE = 2.22 ± 0.02 eV; activation energy 2.78 ± 0.02 eV
  C#CC(O)CON   ΔE = -0.12 ± 0.02 eV; activation energy 3.38 ± 0.02 eV